Calculated relative energies of isomers, kcal/mol (gas phase, no zero-point energy; best shapes found; machine-learned potential, ±0.8 kcal/mol)

CC(=O)/C(SC#N)=C(/C)C=O  0.0
CC(=O)C(SC#N)C(C)=C=O  2.0
CC1=C(SC#N)C(C)(O)C1=O  5.0
C[C@H]1C(=O)[C@]2(C)O[C@]12SC#N  24.2
CC1=C(OC#N)C(C)(O)C1=S  27.4
C=C1[C@]2(O)[C@](C)(O)[C@]12SC#N  49.6